Computed reactions, easiest found (gas phase, no zero-point energy; products apart; from a machine-learned potential, ±0.03 eV)

{"reactant": "C=CCC(C=O)CC(N)=O", "reactions_ev": [{"product": "C=CCC1=COC(N)(O)C1", "reaction_energy": 0.74, "barrier": 1.83}, {"product": "C=CCC(C=O)CC(=N)O", "reaction_energy": 0.58, "barrier": 2.06, "type": "[1,3] hydrogen shift"}, {"product": "C=CC[C@H]1CC(=O)N[C@@H]1O", "reaction_energy": -0.28, "barrier": 2.07}, {"product": "C=CC[C@H]1CC(=N)O[C@@H]1O", "reaction_energy": 0.36, "barrier": 2.33}, {"product": "C=CC[C@H]1CC(=N)O[C@H]1O", "reaction_energy": 0.4, "barrier": 2.33}, {"product": "NC1=CC(C=O)CCCO1", "reaction_energy": 0.66, "barrier": 2.67}, {"product": "N=C1CC(C=O)CCCO1", "reaction_energy": 0.29, "barrier": 2.76}, {"product": "CC1CC(CC(N)=O)=CO1", "reaction_energy": -0.24, "barrier": 2.86}, {"product": "C=CC.NC(=O)CC=C=O", "reaction_energy": 1.05, "barrier": 3.16, "type": "loss of propene"}, {"product": "C=CCC(C)C=O.N=C=O", "reaction_energy": 0.75, "barrier": 3.86, "type": "loss of isocyanic acid"}]}